Calculated reaction energies (gas phase, no zero-point energy; relative to the pair in contact; products in contact; ±0.7 kcal/mol)

Reactant: O=C/C=C/[N+](=O)[O-].[Br-]
Product: O=C/C=C/Br.O=N[O-]
Reaction energy: 19 kcal/mol


Reactant: O=C/C=C/c1ccco1.[Br-]
Product: O=C/C=C/C([O-])=C/C=C/Br
Reaction energy: 25 kcal/mol